Loss of formic acid: 9 computed examples (gas phase, no zero-point energy; products apart; closed-shell steps only; from a machine-learned potential)

barrier, reaction energy in kcal/mol
C[C@@]1(OC=O)C[C@H](O)O1>>CC(=O)CC=O.O=CO  22.7 ± 0.4  1.7 ± 0.4
C=CC(CC)(SN)C(O)O>>C/C=C(\CC)SN.O=CO  43.8 ± 0.7  -1.7 ± 0.7
C[C@@]1(OC=O)C[C@H](O)O1>>CC1=CC(O)O1.O=CO  47.8 ± 0.4  28.2 ± 0.4
C[C@@]1(OC=O)C[C@H](O)O1>>C=C1CC(O)O1.O=CO  48.6 ± 0.4  23.8 ± 0.4
C=C=C(OC=O)C(C)C=C>>C=C=C=C(C)C=C.O=CO  56.5 ± 0.4  11.9 ± 0.4
C=C(CCCO)OC=O>>C#CCCCO.O=CO  57.2 ± 0.4  26.3 ± 0.4
C=C(CCCO)OC=O>>C=C=CCCO.O=CO  61.6 ± 0.4  25.4 ± 0.4
C=CC(CC)(SN)C(O)O>>C=CC(CC)SN.O=CO  75.3 ± 0.7  1.6 ± 0.7
CCS[C@@H](C)[C@H](BN)C(O)O>>CCSC(C)CBN.O=CO  80.6 ± 0.8  1.7 ± 0.8